Calculated start, saddle point and product (electronic energies, gas phase; ±3 kJ/mol)

C=[N+]([O-])[O-].COCN=C=O → C=[N+]([O-])OCOC.N#C[O-] (substitution at carbon)

Reactant (Å):
C 1.34 -0.63 0.42
N 2.60 0.10 0.65
C 3.42 0.62 -0.04
O 4.29 1.17 -0.62
O 1.03 -0.70 -0.93
C 0.39 0.48 -1.40
H 1.49 -1.65 0.77
H 0.55 -0.15 1.00
H 1.10 1.31 -1.44
H -0.44 0.75 -0.75
H 0.04 0.27 -2.41
C -3.21 -0.38 0.50
N -2.03 -0.33 1.11
O -1.43 0.80 1.25
O -1.47 -1.39 1.55
H -3.67 -1.34 0.40
H -3.63 0.55 0.16

Transition state (Å), 97 kJ/mol above it:
C 0.80 -0.54 0.59
N 2.69 0.29 1.28
C 3.68 0.48 0.64
O 4.69 0.69 0.01
O 0.89 -0.39 -0.69
C 0.44 0.86 -1.21
H 1.14 -1.47 0.98
H 0.37 0.23 1.21
H 1.24 1.25 -1.83
H 0.21 1.55 -0.41
H -0.45 0.68 -1.80
C -3.16 -0.86 -0.09
N -2.05 -0.53 0.53
O -1.84 0.66 0.95
O -1.12 -1.44 0.71
H -3.25 -1.88 -0.43
H -3.91 -0.10 -0.19

Product (Å), at +6 kJ/mol:
C -0.15 -0.14 0.46
N 3.00 -0.05 1.07
C 4.11 0.37 1.06
O 5.25 0.80 1.06
O -0.05 0.04 -0.92
C 0.86 1.10 -1.21
H 0.78 -0.50 0.89
H -0.49 0.77 0.95
H 0.99 1.11 -2.28
H 1.81 0.92 -0.70
H 0.44 2.06 -0.88
C -3.13 -1.61 -0.22
N -2.42 -0.72 0.40
O -2.75 0.40 0.81
O -1.10 -1.17 0.68
H -2.63 -2.50 -0.53
H -4.16 -1.37 -0.38

Bond lengths, start to saddle to product (Å; atoms in order): C1–N2 1.47, 2.18, 3.21; C1–O15 3.13, 2.12, 1.41